Calculated reactions, lowest barriers found (electronic energies, gas phase; products apart; closed-shell steps only; machine-learned potential)

product, barrier, reaction energy (kcal/mol)

From N=CC1=C(N=C=O)NSS1
O=c1nc2c(c[nH]1)SSN2	0.4 ± 0.7	-29.4 ± 0.7
N=C=C1SSN/C1=N/C=O	37.1 ± 0.7	16.1 ± 0.7
N=CC(=S)c1nc(=O)s[nH]1	37.6 ± 2.1	-9.1 ± 0.7

From OCCSC1CCNS1
C1=CSNC1.OCCS	62.5 ± 0.7	22.6 ± 0.7
C=CSC1CCNS1.O	70.2 ± 0.6	13.5 ± 0.6
C=CC(SN)SCCO	77.4 ± 0.6	11.5 ± 0.6
CC=O.SC1CCNS1	78.6 ± 0.6	11.6 ± 0.6
C=O.CSC1CCNS1	93.1 ± 0.7	18.9 ± 0.6
C=NSC(C)SCCO	104.1 ± 0.7	11.5 ± 0.6

From COC(Br)/C(O)=C\S
Br.CO/C=C(\O)C=S	16.3 ± 0.6	11.4 ± 0.6
CO.O/C(C=S)=C\Br	39.9 ± 0.6	12.5 ± 0.6
COC(Br)C(=[OH+])C[S-]	47.4 ± 0.6	46.6 ± 2.1
C=O.O/C(=C\Br)CS	57.3 ± 0.6	12.8 ± 0.6
CO[C@H](Br)[C@H](O)C=S	63.0 ± 0.6	2.9 ± 0.6
CO[C@H](Br)[C@@H](O)C=S	63.4 ± 0.6	1.2 ± 0.6

From CC1CC=C1OC=O
C=C/C(=C/C)OC=O	35.0 ± 0.3	-8.4 ± 0.3
C=C/C(=C\C)OC=O	40.4 ± 0.3	-6.8 ± 0.3
C[C@H]1C[C@@H](C=O)C1=O	49.6 ± 0.3	-7.8 ± 0.3
CC1CC=C1O.[C-]#[O+]	63.3 ± 0.3	7.4 ± 0.3
CC1=C2OCOC2C1	94.7 ± 0.3	31.4 ± 0.3

From CC1=C(S)CCN1
C[C@]12NCC[C@H]1S2	38.5 ± 0.5	-2.4 ± 0.5
C=C1NCCC1=S.[H][H]	55.8 ± 0.5	32.1 ± 0.5
C=C1[NH2+]CC[C-]1S	76.8 ± 0.5	54.9 ± 0.5
CC1(S)C=CCN1	84.1 ± 2.1	4.9 ± 0.5

From CNC(=O)N=S
CNSN=C=O	33.7 ± 2.0	-13.7 ± 2.0
C=N.O=C=NS	34.4 ± 2.0	8.0 ± 2.0
C/N=C(\[O-])[NH+]=S	42.1 ± 2.1	21.9 ± 2.0
C/N=C(/O)N=S	49.6 ± 2.0	16.7 ± 2.0

From CC/C=C(/N)O
CCC=C=O.N	38.7 ± 0.4	14.0 ± 0.4
CCCC(N)=O	46.4 ± 0.4	-24.4 ± 0.4
C/C=C\C(N)=O.[H][H]	54.3 ± 0.4	11.3 ± 0.4
C.C=CC(N)=O	58.1 ± 0.5	-3.2 ± 0.4
CCCC(=N)O	59.9 ± 0.4	-13.3 ± 0.4
CCC=C=N.O	64.6 ± 0.4	22.6 ± 0.4

From O=NC1=C(F)C1
C=C(F)C#[N+][O-]	11.1 ± 0.4	-51.2 ± 0.4
[O-][N+]1=C2CC21F	63.9 ± 2.2	5.7 ± 0.6

From CN=C=C1COC=C=N1
C=C(C#[N+]C)N=C=C[O-]	23.8 ± 0.8	9.7 ± 2.1

From C[C@H](Cl)[C@](O)(Cl)OOO
CC(Cl)C(=O)OOO.Cl	30.2 ± 0.6	-1.1 ± 0.6
CC(Cl)C(=O)Cl.OOO	48.0 ± 0.6	8.7 ± 0.6

From CBCC[C@]1(O)O[C@H]1C
CBCCC(=O)C(C)O	35.1 ± 0.6	-18.9 ± 0.6
CBCCC(O)C(C)=O	47.9 ± 0.6	-19.4 ± 0.6
C=CC(O)(O)CCBC	58.6 ± 0.6	-9.5 ± 0.6

From C[C@]12O[C@@]1(C)N2[SiH3]
CC(=O)/C(C)=N\[SiH3]	1.4 ± 0.5	-63.6 ± 0.5
CC(=O)/C(C)=N/[SiH3]	1.9 ± 0.5	-65.4 ± 0.5